Isomers by computed energy, kJ/mol (electronic energies, gas phase; best shapes found; ±3 kJ/mol)

CC(C)/C(C#N)=C\O  0
CC(C)N=C=CC=O  74
CC(C)NC#CC=O  149
CC(C)N=C=C=CO  171

CC(CC(=O)S)N(N)S  0
C[C@@H]1C[C@](O)(S)SN1N  2
CC(CC(O)=S)N(N)S  14
CC(/C=C(\O)S)N(N)S  64
CC(CC(=O)S)N([NH3+])[S-]  81

CN/C(O)=C\CC(N)=O  0
C/C=C(/O)NCC(N)=O  1
NC1(O)CC=C(O)NC1  8
C=CC(O)NCC(N)=O  26
NC1(O)CC=C([O-])[NH2+]C1  88
NC1(O)CC=C([OH2+])[N-]C1  280

CC[C@@H](C)[C@@H](F)/C=N/C  0
C/N=C/[C@@H](C)[C@@H](C)CF  2
CN[C@@H]1[C@@H](C)[C@@H](C)[C@H]1F  29